Loss of hydrogen bromide, calculated barrier and reaction energy (gas phase, electronic energies; products apart; closed-shell steps only; ±0.03 eV)

barrier, reaction energy in eV
CCC(=C=C(C)Br)CC | Br.CC#C/C(=C\C)CC | 1.79 | 0.71
COCC(F)CBr | Br.C=C(F)COC | 2.86 | 0.87
CSC(Br)CBr | Br.C=C(Br)SC | 2.79 | 0.87
C=C1OCC[C@]12ON[C@@H]2Br | Br.C=C1OCCC12C=NO2 | 1.36 | 0.46
CCN(C)OC(O)Br | Br.CCN(C)OC=O | 0.98 | 0.04
C[C@]1(Br)O[C@H]1C#N | Br.C=C1OC1C#N | 2.59 | 1.29
CC1=C(C)C(S)(Br)CCC1 | Br.CC1=CCCC(S)=C1C | 1.11 | 0.72
CC(CO)CCBr | Br.C=CC(C)CO | 2.42 | 0.86
COC1=NC(=O)C(F)(Br)C1 | Br.COC1=NC(=O)C(F)=C1 | 2.53 | 0.97
C=C(P)[C@](N)(Cl)C(=O)[C@H](C)Br | Br.C=CC(=O)C(N)(Cl)C(=C)P | 2.55 | 0.77
N#C[C@H](Br)[C@H]1NC1=O | Br.N#C/C=C/N=C=O | 1.16 | -1.08
CC/C(Br)=C(/N)F | Br.CC=C=C(N)F | 3.04 | 1.60